Calculated barriers (gas phase, electronic energies; relative to separate molecules; closed-shell steps only; machine-learned potential)

# COC(=O)C[Si](C)(C)Cl.O=CO

| product | barrier (kcal/mol) | kind |
|---|---|---|
| COC(O)(C[Si](C)(C)Cl)OC=O | 14.6 ± 0.8 | addition |
| CO/C(=C/[Si](C)(C)Cl)OC(O)O | 42.2 ± 0.9 | addition |
| COC(=O)CC=O.C[Si](C)(O)Cl | 83.6 ± 0.8 |  |
| COC(=O)OC=O.C[Si](C)(C)Cl | 84.6 ± 0.8 |  |

# CC#CSC(C)(Br)SOC

| product | barrier (kcal/mol) | kind |
|---|---|---|
| Br.C=C(SC#CC)SOC | 43.5 ± 0.7 | loss of hydrogen bromide |
| C=C(Br)SOC.CC=C=S | 44.2 ± 0.7 |  |
| CC#CC(C)(SBr)SOC | 46.0 ± 0.7 |  |
| CC#CSOC.CC(=S)Br | 58.7 ± 2.1 |  |

# CC#C[C@H]1[C@@H](C)[C@H]1C

| product | barrier (kcal/mol) | kind |
|---|---|---|
| C=CC(C)C=C=CC | 40.8 ± 0.3 |  |

# C/C=N/N1CS1.C=C(CO)NN

| product | barrier (kcal/mol) | kind |
|---|---|---|
| CC(C/C(CO)=N\N)NN1CS1 | 33.9 ± 0.8 | addition |
| CCN(C/C(CO)=N/N)N1CS1 | 43.2 ± 0.8 | addition |

# C[Si](C)(Cl)CN.F

| product | barrier (kcal/mol) | kind |
|---|---|---|
| C[Si](C)(F)CN.Cl | 28.3 ± 0.5 |  |
| C.C[Si](F)(Cl)CN | 36.1 ± 0.5 |  |
| CN.C[Si](C)(F)Cl | 38.7 ± 0.5 |  |

# CCPB1CC1.S=N[C@@]12C[C@@H]1C2

| product | barrier (kcal/mol) | kind |
|---|---|---|
| CCP[B-]1(C2CC(=[N+]=S)C2)CC1 | -0.9 ± 2.2 |  |

# B.CP(C)C[Si](C)(C)Cl

| product | barrier (kcal/mol) | kind |
|---|---|---|
| BC[Si](C)(Cl)CP(C)C.[H][H] | 17.9 ± 0.6 |  |

# CNC1(C)C=CCC1

| product | barrier (kcal/mol) | kind |
|---|---|---|
| C=N.CC1=CCCC1 | 56.4 ± 0.6 |  |
| C.CNC1=CC=CC1 | 68.6 ± 0.6 | loss of methane |
| CC1=CCC=C1.CN | 68.8 ± 0.6 | loss of methylamine |
| C=C1C=CCC1.CN | 70.9 ± 0.6 | loss of methylamine |
| CC/C=C\C(C)=N\C | 97.0 ± 0.6 |  |

# CC(C)=CC(C)(O)CN

| product | barrier (kcal/mol) | kind |
|---|---|---|
| C/C(O)=C/C(C)C.C=N | 59.7 ± 0.6 |  |
| CC1(O)CNC(C)(C)C1 | 61.0 ± 0.6 |  |
| C=C(C=C(C)C)CN.O | 70.6 ± 0.7 | loss of water |
| CC(C)=C=C(C)CN.O | 74.5 ± 0.6 | loss of water |
| C=C(C)C.CC(=O)CN | 80.3 ± 0.6 |  |
| CC(=O)C=C(C)C.CN | 91.9 ± 0.7 | loss of methylamine |

# B.C[Si](C)(Cl)CCl

| product | barrier (kcal/mol) | kind |
|---|---|---|
| BC[Si](C)(Cl)CCl.[H][H] | 15.4 ± 0.5 |  |

# CC(P)C#N

| product | barrier (kcal/mol) | kind |
|---|---|---|
| CC1PC1=N | 77.4 ± 0.4 |  |
| CC(P)=C=N | 87.9 ± 0.3 |  |
| C#N.CC=P | 95.0 ± 0.3 | loss of hydrogen cyanide |
| N=C1CC1P | 114.5 ± 0.4 |  |

# C#CCc1c[n+](C)[c-]n1C

| product | barrier (kcal/mol) | kind |
|---|---|---|
| CN1[C]N(C)C2C=CC=C21 | 68.1 ± 0.7 |  |
| C#C[C@H]1[C@H]2[C@@H]1N(C)[C]N2C | 75.2 ± 0.7 |  |
| C#CCC1=C/C(=N\C)N1C | 88.5 ± 0.7 | [1,2] shift of a group |